Isomers, calculated energies in kcal/mol (gas phase, no zero-point energy; best shapes found; ±0.6 kcal/mol)

CC1=C(CCO)CSS1 < CC1=C(CSS)CCO1 < C[C@]12OCC[C@@H]1CSS2 < C=C1SSCC1CCO < C=C1OCCC1CSS
0.0, 0.7, 0.8, 3.9, 5.0

O=C(O)/C=C1/CC2COCN12 < C=C(CC(=O)O)N1C=COC1 < C=C1C=C(O)OC2COCN12 < C=C(C=C=O)N1COCC1O < C[C-]1C=C(O)OC2COC=[N+]12 < O[C@]12C=C(C1)N1COC[C@@H]1O2
0.0, 5.1, 9.0, 23.8, 42.8, 74.4

C[C@H]1C=C(OCO)[C@@H](N)S1 < CC(=S)C/C(=C/N)OCO < CC(S)/C=C(\C=N)OCO
0.0, 14.3, 16.7

CC(/C=C/C=S)CCl < S=C/C=C/CCCCl < CC(/C=C\C=S)CCl < S=C/C=C\CCCCl < C=C(/C=C\CS)CCl < S/C=C\[C@H]1C[C@@H]1CCl
0.0, 0.7, 1.8, 2.3, 6.8, 11.8

C=C[C@H](C)O[C@H](F)C(C)=S < C=C[C@H](C)O[C@@]1(F)S[C@H]1C < C=CC(C)O/C(F)=C(\C)S < C=C[C@H](C)O[C@@](F)(S)C=C
0.0, 2.8, 5.7, 7.1

C/C=C\C=C\[Si](C)(C)C < C=CC(=C)C[Si](C)(C)C < C=C[C@H]1C[C@H]1[Si](C)(C)C < C[C@@H]1[C@H]2C[C@@]12[Si](C)(C)C
0.0, 0.6, 11.3, 22.2

C=C(/C=C/CC(N)=S)CBC < C#C[C@]1(CBC)CS[C@@H](N)C1 < CBCC1=C=CCC(N)SC1 < CBCC(=C=CCC=N)CS
0.0, 19.4, 27.9, 31.0

CN[C@]12CCC[C@H]1S2 < CNC1=CCCC1S < C/N=C1/CCCC1S < CCCC1S/C1=N\C < CCC/C(C=S)=N/C < CN[C@]12CC[C@H]1[C@H]2S
0.0, 1.4, 2.3, 18.0, 19.4, 37.6

OC[C@H]1CNC=C[C@@H]1S < OCCCN/C=C\C=S < OC[C@H]1C[NH+]=CC[C@@H]1[S-]
0.0, 6.7, 31.4

O=CC[C@@H]1C[C@@H]1/C=C\CF < FC/C=C\[C@H]1C[C@H]1[C@H]1CO1 < FCC/C=C/C/C=C1/CO1
0.0, 20.5, 21.3